Computed reactions and their energies (electronic energies, gas phase; products apart; machine-learned potential, ±0.6 kcal/mol)

From CC(=O)C1=CSC1
- C=C(C=S)C(C)=O: ΔE = 1.3 kcal/mol
- CC1=C(C=S)CO1: ΔE = 19.7 kcal/mol
- CC1=C2CSC2O1: ΔE = 45.0 kcal/mol
- C=C(O)C1=CSC1: ΔE = 11.8 kcal/mol

* * *

From CC=C=C(Cl)OC(C)=O
- C/C=C(\C(C)=O)C(=O)Cl: ΔE = -28.7 kcal/mol
- CC(=O)OC(C)C#CCl: ΔE = 2.0 kcal/mol
- CC(=O)Cl.CC=C=C=O: ΔE = 12.2 kcal/mol
- C/C=C\C(=O)Cl.C=C=O: ΔE = -1.0 kcal/mol
- C=CC#COC(C)=O.Cl: ΔE = 23.7 kcal/mol
- CC#CC(=O)Cl.CC=O: ΔE = 15.0 kcal/mol